[R]CN=C=N with methanethiol (addition): computed barriers for 5 substituents R (gas phase, electronic energies; relative to separate molecules; lowest routes found; machine-learned potential, ±0.6 kcal/mol)

R = formyl: CS.N=C=NCC=O → CSC(=N)NCC=O

| R | barrier (kcal/mol) | reaction energy (kcal/mol) |
|---|---|---|
| isopropyl | 33.5 | -23.7 |
| H | 34.5 | -22.8 |
| 2-thienyl | 35.0 | -25.1 |
| methyl | 35.3 | -24.2 |
| formyl | 35.4 | -23.9 |